Computed barriers for different R in [R]C#C with formic acid (addition) (gas phase, no zero-point energy; relative to separate molecules; lowest routes found; ±0.5 kcal/mol)

R = bromo: C#CBr.O=CO → C=C(Br)OC=O

R,barrier relative to R = H / kcal/mol,reaction energy / kcal/mol
hydroxy,-12,-41
methoxymethyl,-2,-28
bromo,-2,-31
H,0,-26
ethynyl,+3,-22
(R = H: 33 kcal/mol)